Computed reactions, easiest found (electronic energies, gas phase; products apart, ions in contact; closed-shell steps only)

product, barrier, reaction energy (eV)

CC(=O)CC(=O)/N=C/NC(C)=O
C=C([O-])/[NH+]=C\NC(=O)CC(C)=O	1.63 ± 0.04	1.46 ± 0.04
CC(=O)CC(=O)/N=C/N=C(\C)O	1.84 ± 0.04	0.52 ± 0.04
CC(=O)N/C=N/C(=O)/C=C(\C)O	2.73 ± 0.04	0.41 ± 0.04
C=C(O)N/C=N/C(=O)CC(C)=O	3.19 ± 0.04	0.65 ± 0.04
C=C(O)CC(=O)/N=C/NC(C)=O	3.23 ± 0.04	0.59 ± 0.04
C.CC(=O)CC(=O)/N=C/N=C=O	3.81 ± 0.04	0.83 ± 0.04

---

CC(=O)/N=C\CCl
C/C(O)=N/C=C/Cl	1.37 ± 0.02	0.20 ± 0.02
CC1=[N+]=CCO1.[Cl-]	1.67 ± 0.02	1.58 ± 0.02
CC1=NC(Cl)CO1	2.71 ± 0.02	-0.32 ± 0.02
CC1=NCC(Cl)O1	2.87 ± 0.09	-0.37 ± 0.02
C=C(O)/N=C\CCl	3.04 ± 0.02	0.71 ± 0.02
C=C/N=C(/C)OCl	3.13 ± 0.09	2.25 ± 0.02

---

C[C@@]1(Cl)[C@H]2CN[C@@H]1C2
C[C@H](Cl)[C@H]1CC=CN1	2.60 ± 0.09	-0.79 ± 0.02
C[C@@]1(Cl)[C@@H]2[CH-][C@H]1[NH2+]C2	3.31 ± 0.03	3.09 ± 0.03
C[C@@H]1CN=C[C@]1(C)Cl	4.01 ± 0.02	-1.02 ± 0.02